Calculated reactions (electronic energies, gas phase; reactants and products apart; closed-shell steps only)

[SiH3][C:4]1=N[CH2:3][CH2:2]C(=[CH2:1])C1>>[SiH3][C:4]1(N=[CH2:3])CC(=[CH2:2])[CH2:1]1
broken C2–C3; formed C1–C4
activation energy 62.4 ± 0.7 kcal/mol; energy change 26.9 ± 0.6 kcal/mol

C=C1CC[N:1]=[C:2]([SiH3:3])C1>>C=C1CC[N:1]2[CH:2](C1)[SiH2:3]2
broken Si3–H4; formed N1–Si3, C2–H4
activation energy 68.9 ± 0.6 kcal/mol; energy change 7.2 ± 0.6 kcal/mol

[SiH3]C1=NCC[C:2](=[CH2:1])[CH2:3]1>>[SiH3]C1=NCC[C@H:2]2[CH2:1][C@@H:3]12
broken C3–H4; formed C1–C3, C2–H4
activation energy 69.2 ± 2.1 kcal/mol; energy change 5.6 ± 0.6 kcal/mol

C=[C:1]1[CH2:2][CH2:3]N=C([SiH3])[CH2:4]1>>C=[C:1]=[CH2:2].[SiH3]C(N=[CH2:3])=[CH2:4]
broken C1–C4, C2–C3
activation energy 79.5 ± 0.6 kcal/mol; energy change 57.0 ± 0.6 kcal/mol

C[C:3](C1CC1)=[CH2:2].OC(CF)O[NH2:1]>>C[C:3](C1CC1)([NH:1]OC(O)CF)[CH3:2]
broken N1–H4; formed N1–C3, H4–C2
activation energy 49.4 ± 0.8 kcal/mol; energy change -22.7 ± 0.8 kcal/mol

NCC1C=[C:1]=C([NH2:2])CO1>>NCC1C=[CH:1]C(=[NH:2])CO1
broken N2–H3; formed C1–H3
activation energy 30.8 ± 0.6 kcal/mol; energy change -39.9 ± 0.6 kcal/mol

NC[CH:1]1[CH:2]=C=C(N)[CH2:3][O:4]1>>NC(C#[CH:2])=[CH2:3].NC[CH:1]=[O:4]
broken C1–C2, C3–O4
activation energy 37.1 ± 0.6 kcal/mol; energy change 4.0 ± 0.6 kcal/mol

NC[CH:1]1C=C=[C:2](N)[CH2:3][O:4]1>>NC/[CH:1]=C\C#[C:2]N.[CH2:3]=[O:4]
broken C1–O4, C2–C3
activation energy 37.2 ± 0.7 kcal/mol; energy change 13.3 ± 0.6 kcal/mol

N[CH2:1]C1C=[C:2]=[C:3](N)CO1>>N[C@@H:1]1[C@H]2C=[CH:2][C@:3]1(N)CO2
broken C1–H4; formed C1–C3, C2–H4
activation energy 82.1 ± 0.7 kcal/mol; energy change -38.5 ± 0.6 kcal/mol